Loss of ethanol: 6 computed examples (gas phase, no zero-point energy; products apart; closed-shell steps only)

barrier, reaction energy in kJ/mol
- CCOC(Br)(CC)CCl → CC/C(Br)=C/Cl.CCO: 326 ± 3, 100 ± 3
- CCOC(Br)(CC)CCl → C/C=C(\Br)CCl.CCO: 330 ± 3, 94 ± 3
- C=CCC(=O)OCC → C=CC=C=O.CCO: 304 ± 1, 157 ± 1
- C=C=NC(C)OCC → C#C/N=C/C.CCO: 265 ± 2, 125 ± 2
- CC=C=C(C)N(N)OCC → CC=C=C(C)N=N.CCO: 151 ± 9, -66 ± 3
- CCOC(Br)(CC)CCl → CC/C(Br)=C\Cl.CCO: 331 ± 3, 99 ± 3